Computed reactions and barriers (gas phase, no zero-point energy; products apart; closed-shell steps only)

C[C:1]1([SH:2])[C@H]2CO[C@@H:3]1CO2 → C[C:1](C1CO[CH2:3]CO1)=[S:2] (rearrangement): broken C1–C3, S2–H4; formed C3–H4; barrier 294 ± 3 kJ/mol, ΔE 26 ± 3 kJ/mol

CC1(S)[C@H]2C[O:3][C@@H:1]1[CH2:2]O2 → C[C@@]1(S)[C@@H](C[OH:3])O[CH:2]=[CH:1]1 (rearrangement): broken C1–O3, C2–H4; formed O3–H4; barrier 298 ± 3 kJ/mol, ΔE 0 ± 3 kJ/mol

CC1(S)[C@H]2C[O:3][C@@H:1]1[CH2:2]O2 → C[C@]1(S)[C@@H](C[OH:3])O[CH:2]=[CH:1]1 (rearrangement): broken C1–O3, C2–H4; formed O3–H4; barrier 315 ± 3 kJ/mol, ΔE -4 ± 3 kJ/mol

C1O[C@@H]2CO[C@H]1[C:2]2([CH3:1])[SH:3] → C1O[C@@H]2CO[C@H]1[C:2]2=[S:3].[CH4:1] (loss of methane): broken C1–C2, S3–H4; formed C1–H4; barrier 408 ± 3 kJ/mol, ΔE 107 ± 3 kJ/mol

---

CC(C=S)C([O:3][CH2:2][CH3:1])=[O:4] → CC(C=S)C(=[O:3])[OH:4].[CH2:1]=[CH2:2] (loss of ethylene): broken C1–H5, C2–O3; formed O4–H5; barrier 223 ± 3 kJ/mol, ΔE 78 ± 3 kJ/mol

CCOC(=O)[CH:1](C)C=[S:2] → CCOC(=O)/[C:1](C)=C/[SH:2] ([1,3] hydrogen shift): broken C1–H3; formed S2–H3; barrier 244 ± 3 kJ/mol, ΔE -19 ± 3 kJ/mol

CCOC(=O)[CH:1](C)C=[S:2] → CCOC(=O)/[C:1](C)=C\[SH:2] ([1,3] hydrogen shift): broken C1–H3; formed S2–H3; barrier 249 ± 3 kJ/mol, ΔE -20 ± 3 kJ/mol

CCOC(=[O:1])[CH:2](C)C=S → CCO/C([OH:1])=[C:2](\C)C=S ([1,3] hydrogen shift): broken C2–H3; formed O1–H3; barrier 250 ± 3 kJ/mol, ΔE 17 ± 3 kJ/mol

CC[O:1][C:2](=O)[CH:3](C)C=S → CC[OH:1].C[C:3](C=S)=[C:2]=O (loss of ethanol): broken O1–C2, C3–H4; formed O1–H4; barrier 291 ± 3 kJ/mol, ΔE 129 ± 3 kJ/mol

CCO[C:1](=[O:2])[CH:3](C)C=[S:4] → CCO[CH:1]1[O:2][S:4]C=[C:3]1C (rearrangement): broken C3–H5; formed C1–H5, O2–S4; barrier 341 ± 9 kJ/mol, ΔE 104 ± 3 kJ/mol

---

CC[CH:1](C(C)=[C:4]=O)[CH:2]=[O:3] → CC[C:1]1=C(C)[C:4](=O)[O:3][CH2:2]1 (rearrangement): broken C1–H5; formed C2–H5, O3–C4; barrier 114 ± 2 kJ/mol, ΔE -131 ± 2 kJ/mol

CC[CH:1](C=[O:2])[C:3](C)=[C:4]=O → CC[C:1]1=C[O:2][C:4](=O)[CH:3]1C (rearrangement): broken C1–H5; formed O2–C4, C3–H5; barrier 144 ± 2 kJ/mol, ΔE -103 ± 2 kJ/mol

C[C:2](C(C=O)C[CH3:1])=[C:3]=O → C[C@H:2]1[C@@H](C=O)C[CH2:1][C:3]1=O (rearrangement): broken C1–H4; formed C1–C3, C2–H4; barrier 272 ± 2 kJ/mol, ΔE -91 ± 2 kJ/mol

CCC(C([CH3:3])=[C:4]=O)[CH:1]=[O:2] → CCC1C(=[CH2:3])[C:4](=O)[O:2][CH2:1]1 (rearrangement): broken C3–H5; formed C1–H5, O2–C4; barrier 277 ± 2 kJ/mol, ΔE -92 ± 2 kJ/mol

CC[CH:1](C=[O:2])C(C)=C=O → CC/[C:1](=C\[OH:2])C(C)=C=O ([1,3] hydrogen shift): broken C1–H3; formed O2–H3; barrier 296 ± 2 kJ/mol, ΔE 26 ± 2 kJ/mol